Addition, calculated (electronic energies, gas phase; relative to separate molecules; closed-shell steps only; from a machine-learned potential, ±0.8 kcal/mol)

(reaction energy; kcal/mol)
BrC1N=CON1.OC1NC=C1P>>OC1=C(P)[C@@H]([C@H]2N[C@H](Br)NO2)N1  -21.4
Cc1csnc1F.OCC(Cl)=C=S>>CC1(C(=S)/C(Cl)=C/O)CSN=C1F  -15.8
C1=COPC=C1.C[C@@]1(N)[C@@H]2N[C@@H]21>>C[C@@]1(N)[C@@H]2N[C@@]21[C@@H]1C=CCPO1  -24.4
C#CPNOC.N#CC1CN=N1>>CONP/C=C/N1CC(C#N)=N1  -38.1
C=CC(=C)C=S.O[C@@H]1CC[C@H]1F>>C/C=C(/C=S)C[C@@H]1C[C@@H](F)[C@@H]1O  -27.1
C=NC1OC1=C.CBC(C)CC>>C=N[C@@H]1O[C@]1(C)B(C)[C@H](C)CC  -43.1
C#CNC(=C)N.CO/N=C(/C)F>>C#CNC(=N)CC(C)(F)NOC  -24.4
C=C1CC(N)O1.CC1N=CCS1>>CC1=N[C@@H](C[C@@H]2C[C@@H](N)O2)CS1  -28.6
C1SN=C2SC12.C=C1CSSN1>>C1SSN=C1C[C@@]12NSC[C@@H]1S2  -65.6
B1OC=CO1.COC(O)CF>>CO[C@@H](CF)O[C@H]1COBO1  -17.1